Hydrogen transfer between molecules, calculated (electronic energies, gas phase; relative to separate molecules; products in contact)

barrier, reaction energy in kcal/mol
- CC(C)=NC=N.O=CC1=C(S)C1 → CC(C)=NC=[NH2+].O=CC1=C([S-])C1: -6.2 ± 0.8, -10.3 ± 0.8
- CS/C(S)=N\Cl.NC1=CC=NC1 → CS/C([S-])=N\Cl.NC1=CC=[NH+]C1: -1.2 ± 0.8, -6.8 ± 0.8
- C/C(N)=C(/S)Br.O=C=C1SCS1 → C/C(N)=C(/[S-])Br.O=CC1=[S+]CS1: 14.8 ± 2.2, -12.6 ± 2.2
- CC/C(S)=C\N.CN1NC=C1N=O → CCC(=S)C=[NH2+].CN1NC/C1=N/[O-]: 18.5 ± 2.2, 0.8 ± 2.2
- C=C=C=CN=C.NOCCl → C=[N+]=CC#CC.[NH-]OCCl: 37.8 ± 2.1, 23.4 ± 2.1